Loss of hydrogen chloride, calculated (electronic energies, gas phase; products apart; closed-shell steps only; ±0.03 eV)

barrier, reaction energy in eV
- C=C(Cl)C(F)CS → C=C=C(F)CS.Cl: 3.54, 1.46
- FC1=C[C@@H](Cl)[C@@H]2CN12 → Cl.FC1=CC=C2CN12: 1.94, 2.22
- C=CC(C)(Cl)CC(=C)C → C=CC(=C)CC(=C)C.Cl: 2.06, 0.68
- CC(CCl)C(C)(C)NO → C=C(C)C(C)(C)NO.Cl: 2.50, 0.71
- COCC(P)(Cl)[SiH2]C → COCC(=P)[SiH2]C.Cl: 2.02, 0.63
- ClCC(Cl)C1=CCCCC1 → Cl.Cl/C=C/C1=CCCCC1: 2.33, 0.69
- C=C1CC(N)=C(C(=O)Cl)N1 → C=C1CC(=N)C(=C=O)N1.Cl: 1.41, 1.79
- CC1=NC[SiH2]OC1Cl → CC1=CO[SiH2]C=N1.Cl: 1.93, 0.77
- CC1=C[C@@H]([C@H](Cl)C(=S)Cl)C1 → CC1=CC(C(Cl)=C=S)C1.Cl: 2.21, 1.05
- CC#C[C@@]1(Cl)C[C@@H]1F → C=C=C=C1CC1F.Cl: 3.03, 1.49